Computed reactions, easiest found (electronic energies, gas phase; products apart, ions in contact; closed-shell steps only; machine-learned potential)

product, barrier, reaction energy (kcal/mol)

Start: CC(=O)/C=C(\[O-])CCC(C)=O
CC(=O)C/C=C(\[O-])CC(C)=O	67 ± 1	12 ± 1  ([1,3] hydrogen shift)
CC(=O)C=C=O.[CH2-]CC(C)=O	95 ± 2	82 ± 2  (dissociation)
CC(=O)C(C)C(=O)CC[C-]=O	107 ± 2	53 ± 1  ([1,5] shift of a group)

---

Start: NC1(O)N=CC=N1
N.O=C1N=CC=N1	40 ± 1	12 ± 1  (loss of ammonia)
N=C/C=N\C(N)=O	45 ± 1	-7 ± 1
NC1=NC(O)C=N1	55 ± 1	-7 ± 1  ([1,3] shift of a group)
Nn1ccnc1O	56 ± 1	6 ± 1  ([1,5] shift of a group)
N=C/C=N\C(=N)O	57 ± 1	8 ± 1
N=C1N=CC=N1.O	60 ± 1	13 ± 1  (loss of water)

---

Start: O=N[C@@]12C=C[C@@H]1C2
O=NC1=CC=CC1	17 ± 2	-47 ± 2  (ring opening)
C=C/C=C\C#[N+][O-]	20 ± 1	-36 ± 1

---

Start: ClC1=C(Cl)[C@@H]2C[C@H](O1)O2
O=CC/C=C(/Cl)C(=O)Cl	19 ± 1	-25 ± 1
C=CO/C=C(/Cl)C(=O)Cl	48 ± 1	-7 ± 1
C=CO/C(Cl)=C(/Cl)C=O	51 ± 2	0 ± 1

---

Start: CC(=O)CC(C)(C)S
CC1(C)CC(C)(O)S1	44 ± 1	6 ± 1
CC(=O)C=C(C)C.S	64 ± 1	19 ± 1  (loss of hydrogen sulfide)
C=C(C)CC(C)=O.S	67 ± 1	21 ± 1  (loss of hydrogen sulfide)
C/C(O)=C/C(C)(C)S	71 ± 1	13 ± 1  ([1,3] hydrogen shift)
C.CC1(C)CC(=O)S1	77 ± 1	7 ± 1  (loss of methane)
CC(C)=O.CC(C)=S	84 ± 1	19 ± 1  (loss of acetone)
CC(=O)SC(C)(C)C	90 ± 1	-6 ± 1

---

Start: N[C@@H]1[C@H]2OC[C@@H]1[SiH2][C@H]2N
N[C@@H]1[C@H]2OC[C@@H]1[SiH-][C@H]2[NH3+]	54 ± 1	40 ± 1  ([1,3] hydrogen shift)
NC1=C[C@@H](N)[C@H](CO)[SiH2]1	66 ± 1	-2 ± 1
NC[C@H]1OC=C[SiH2][C@H]1N	74 ± 1	6 ± 1
NC1=C[C@H](N)[SiH2][C@H]1CO	88 ± 1	-1 ± 1